Calculated reactions, lowest barriers found (electronic energies, gas phase; relative to separate molecules; products apart, ions in contact; closed-shell steps only)

reactant: CN(F)C1(C)CCCN1F
product: CN(F)C1(C)CCC=N1.F
barrier: 45.0 ± 0.7 kcal/mol
reaction energy: -39.3 ± 0.7 kcal/mol

reactant: CN(F)C1(C)CCCN1F
product: C=NC1(C)CCCN1F.F
barrier: 48.2 ± 0.7 kcal/mol
reaction energy: -31.3 ± 0.7 kcal/mol

reactant: CN(F)C1(C)CCCN1F
product: CN(F)[C@@]1(C)CC[C@@H](F)N1
barrier: 60.7 ± 0.7 kcal/mol
reaction energy: -49.5 ± 0.7 kcal/mol

reactant: CN(F)C1(C)CCCN1F
product: CN(C)C1(F)CCCN1F
barrier: 71.1 ± 0.8 kcal/mol
reaction energy: -40.8 ± 0.7 kcal/mol

reactant: CN(F)C1(C)CCCN1F
product: C/N=C(/C)N(F)CCCF
barrier: 80.3 ± 0.7 kcal/mol
reaction energy: -29.1 ± 0.7 kcal/mol

reactant: COOC(=C=S)C=N
product: C[O-].N=CC(=O)C#[S+]
barrier: 8.4 ± 0.6 kcal/mol
reaction energy: 6.1 ± 2.1 kcal/mol

reactant: CCOCSC.SC1=NCNO1
product: CSCOCCC1(S)NCNO1
barrier: 92.2 ± 0.8 kcal/mol
reaction energy: -11.0 ± 0.8 kcal/mol

reactant: B/C(=C\CC)CCC
product: BC(=C)CCC.C=C
barrier: 55.7 ± 0.6 kcal/mol
reaction energy: 27.0 ± 0.6 kcal/mol

reactant: B/C(=C\CC)CCC
product: B[C@@H]1C[C@H](C)[C@H]1CC
barrier: 73.7 ± 2.1 kcal/mol
reaction energy: 6.4 ± 0.6 kcal/mol

reactant: B/C(=C\CC)CCC
product: CB/C(=C\CC)CC
barrier: 82.5 ± 0.6 kcal/mol
reaction energy: -11.4 ± 0.6 kcal/mol

reactant: CC1=C2OC(C)(N1)C2=C=O
product: CC(=N)C1=C(C(C)=O)C1=O
barrier: 7.3 ± 0.7 kcal/mol
reaction energy: -68.8 ± 0.7 kcal/mol

reactant: CC1=C2OC(C)(N1)C2=C=O
product: CC(=O)NC(C)=C=C=C=O
barrier: 14.1 ± 0.7 kcal/mol
reaction energy: -78.3 ± 0.7 kcal/mol

reactant: C[C@@H](OS)[C@](N)(S)OBr
product: CC(OS)C(N)=S.OBr
barrier: 28.7 ± 0.6 kcal/mol
reaction energy: 1.0 ± 0.6 kcal/mol

reactant: C[C@@H](OS)[C@](N)(S)OBr
product: C[C@@H](OS)[C@]([NH3+])([S-])OBr
barrier: 31.3 ± 0.6 kcal/mol
reaction energy: 15.3 ± 0.7 kcal/mol

reactant: C[C@@H](OS)[C@](N)(S)OBr
product: C/C=[O+]/S.NC(=O)S.[Br-]
barrier: 32.2 ± 2.1 kcal/mol
reaction energy: 25.5 ± 2.1 kcal/mol

reactant: C[C@@H](OS)[C@](N)(S)OBr
product: CC(OS)C(=N)S.OBr
barrier: 38.0 ± 0.6 kcal/mol
reaction energy: 13.9 ± 0.6 kcal/mol